Computed reactions, easiest found (gas phase, no zero-point energy; reactants and products apart; closed-shell steps only; from a machine-learned potential)

Reactions of CC(S)C#CS

| product | barrier (kcal/mol) | reaction energy (kcal/mol) | kind |
|---|---|---|---|
| CC=C=C=S.S | 44.2 ± 0.5 | 14.0 ± 0.4 | loss of hydrogen sulfide |
| CC(S)C=C=S | 45.0 ± 0.4 | -14.1 ± 0.4 |  |
| C[C@H]1S[C@@H]1[C]S | 51.2 ± 0.5 | 22.1 ± 0.4 |  |
| C[C@H]1S[C@H]1[C]S | 51.6 ± 0.4 | 23.4 ± 0.4 |  |
| CC=C=C(S)S | 59.7 ± 2.0 | -2.5 ± 0.4 | [1,3] shift of a group |
| CC1S/C1=C/S | 61.0 ± 0.4 | -11.5 ± 0.4 |  |
| C/C=C(\S)[C]S | 61.8 ± 0.5 | 22.7 ± 0.5 | [1,2] shift of a group |


Reactions of NC#CC1(Cl)NN1

| product | barrier (kcal/mol) | reaction energy (kcal/mol) | kind |
|---|---|---|---|
| Cl.NC#CC1=NN1 | 40.8 ± 0.5 | 21.5 ± 0.5 | loss of hydrogen chloride |
| N=C=C=C(Cl)NN | 49.1 ± 0.5 | -15.8 ± 0.5 |  |
| NC(Cl)=C=C1NN1 | 52.1 ± 0.5 | 5.2 ± 0.5 | [1,3] shift of a group |


Reactions of C=C=CCSC.NC(N)C1CC1

| product | barrier (kcal/mol) | reaction energy (kcal/mol) | kind |
|---|---|---|---|
| C=C([CH-]CSC)[NH2+]C(N)C1CC1 | 32.5 ± 0.8 | 17.8 ± 0.8 | addition |
| CSC/C=C1/CCC(C(N)N)C1 | 65.6 ± 0.9 | -58.9 ± 0.8 |  |


Reactions of C=CC1(C)CC1(C)C

| product | barrier (kcal/mol) | reaction energy (kcal/mol) | kind |
|---|---|---|---|
| C=C(C)C/C(C)=C/C | 53.0 ± 0.3 | -8.6 ± 0.3 |  |
| C/C=C(/C)C=C(C)C | 55.8 ± 2.0 | -11.5 ± 0.3 |  |
| C[C@]12CCC[C@@]1(C)C2 | 72.9 ± 2.0 | -19.0 ± 0.3 |  |
| CC1(C)CC12CCC2 | 83.4 ± 2.0 | 5.0 ± 0.3 |  |


Reactions of COC1CNNC(=O)S1

| product | barrier (kcal/mol) | reaction energy (kcal/mol) | kind |
|---|---|---|---|
| COC1CNN=C(O)S1 | 49.4 ± 0.6 | 8.7 ± 0.6 | [1,3] hydrogen shift |
| CO/C=C/NNC(O)=S | 61.5 ± 0.6 | 18.2 ± 0.6 |  |
| CO/C=C/NNC(=O)S | 62.8 ± 0.7 | 17.2 ± 0.6 |  |
| COC(S)CNN=C=O | 62.8 ± 0.7 | 18.6 ± 0.6 |  |
| COC(C=N)SC(=N)O | 74.1 ± 0.6 | 1.4 ± 0.7 |  |
| COC(=S)CNNC=O | 76.2 ± 0.7 | 8.5 ± 0.7 |  |
| COC(C=N)SC(N)=O | 77.6 ± 2.1 | -13.9 ± 0.6 |  |
| CO[C@H]1CN2N[C@]2(O)S1 | 79.2 ± 0.6 | 28.3 ± 0.6 |  |


Reactions of C=C(C(=O)F)N(C)CO

| product | barrier (kcal/mol) | reaction energy (kcal/mol) | kind |
|---|---|---|---|
| C=C1C(=O)OCN1C.F | 43.6 ± 0.6 | -0.2 ± 0.6 | loss of hydrogen fluoride |
| C=C(NC)C(=O)F.C=O | 46.8 ± 0.7 | 15.4 ± 0.6 | loss of formaldehyde |
| C/N=C(\C)C(=O)F.C=O | 50.3 ± 0.6 | 17.7 ± 0.6 | loss of formaldehyde |
| C=C1N(C)COC1(O)F | 51.0 ± 0.6 | 2.4 ± 0.6 |  |
| C=[N+](C)/C(CO)=C(\[O-])F | 56.2 ± 0.7 | 18.8 ± 0.7 | [1,4] shift of a group |
| CN1COCC1C(=O)F | 76.3 ± 0.6 | 0.3 ± 0.6 |  |
| CN1COC/C1=C(/O)F | 81.5 ± 0.6 | 22.7 ± 0.7 |  |


Reactions of CBC(O)=C=O.CP1CC1C#N

| product | barrier (kcal/mol) | reaction energy (kcal/mol) | kind |
|---|---|---|---|
| CBC(=O)C(=O)C(=N)C1CP1C | 28.2 ± 0.9 | -9.3 ± 0.9 | addition |
| CB/C(O)=C1/N=C=CCP(C)O1 | 33.1 ± 0.8 | 0.2 ± 0.8 |  |


Reactions of OC[C@]12C[C@H]1C2=S

| product | barrier (kcal/mol) | reaction energy (kcal/mol) | kind |
|---|---|---|---|
| C=C(C=C=S)CO | 38.8 ± 0.5 | -19.1 ± 0.5 |  |
| C=CC(=C=S)CO | 41.1 ± 0.5 | -18.7 ± 0.5 |  |
| O/C=C1\CC=C1S | 41.4 ± 0.5 | -13.8 ± 0.5 |  |
| S[C@@]12OC[C@@]13C[C@H]32 | 60.2 ± 0.6 | 29.2 ± 0.5 |  |
| OCC1=CCC1=S | 70.8 ± 2.1 | -16.7 ± 0.5 |  |
| OCC12CC1=C2S | 72.0 ± 0.5 | 33.9 ± 0.5 | [1,3] hydrogen shift |
| C=O.S=C1[C@@H]2C[C@H]12 | 93.5 ± 0.5 | 23.3 ± 0.5 | loss of formaldehyde |